Loss of hydrogen chloride, calculated barrier and reaction energy (electronic energies, gas phase; relative to the pair in contact; products in contact; closed-shell steps only)

(barrier, reaction energy; kcal/mol)
ClC/C=C\c1ccco1.[OH3+] | C=C/C=C1\C=CC=[O+]1.Cl.O | 1.0 ± 0.7 | -13.4 ± 0.7
C=[OH+].ClC/C=C/Cc1ccccc1 | C=C[CH+]Cc1ccccc1.C=O.Cl | 5.9 ± 0.9 | 2.6 ± 0.9
FC/C=C/CCl.[Cl-] | C=C/C=C/F.Cl.[Cl-] | 31.3 ± 0.5 | 10.0 ± 0.5
FC/C=C/CCl.[Cl-] | C=C=CCF.Cl.[Cl-] | 34.2 ± 0.5 | 8.9 ± 0.5
CC/C=C/CCl.[Cl-] | C=C=CCC.Cl.[Cl-] | 38.2 ± 0.5 | 14.6 ± 0.5
ClC/C=C/CCl.[Cl-] | C=C=CCCl.Cl.[Cl-] | 41.1 ± 0.5 | 23.2 ± 0.5
CS/C=C/CCl.[Cl-] | C=C=CSC.Cl.[Cl-] | 42.5 ± 0.5 | 28.2 ± 0.5
C=CC/C=C/CCl.[Br-] | C=C=CCC=C.Cl.[Br-] | 46.0 ± 0.6 | 17.4 ± 0.6
FC(F)(F)O/C=C/CCl.[Br-] | C=C=COC(F)(F)F.Cl.[Br-] | 46.4 ± 0.8 | 21.8 ± 0.7
N/C=C/CCl.[Cl-] | C=C=CN.Cl.[Cl-] | 47.0 ± 0.4 | 21.6 ± 0.4
CC(=O)O/C=C\CCl.[Br-] | C=C=COC(C)=O.Cl.[Br-] | 48.5 ± 0.7 | 25.0 ± 0.7
CC(C)/C=C/CCl.[Cl-] | C=C=CC(C)C.Cl.[Cl-] | 55.4 ± 0.6 | 13.4 ± 0.6